[R]C=C[N+](=O)[O-] with borohydride (hydrogen transfer between molecules): computed barriers for 8 substituents R (electronic energies, gas phase; relative to the pair in contact; products in contact; lowest routes found)

R = 4-pyridyl: O=[N+]([O-])/C=C/c1ccncc1.[BH4-] → B.[O-][N+]([O-])=CCc1ccncc1

barrier, reaction energy (kJ/mol)
acetyl: 24 ± 3, 13 ± 3
formyl: 25 ± 2, 12 ± 2
acetoxy: 35 ± 3, 4 ± 3
H: 37 ± 2, 10 ± 2
fluoromethyl: 37 ± 2, 21 ± 2
4-(trifluoromethyl)phenyl: 42 ± 5, 13 ± 5
4-pyridyl: 44 ± 4, 11 ± 4
phenyl: 57 ± 4, 32 ± 4